Computed reactions and their energies (gas phase, no zero-point energy; products apart, ions in contact; closed-shell steps only; ±3 kJ/mol)

Reactant: C=C=C1N=C(F)CC1O
Product: CC#C/N=C(/F)CC=O
Reaction energy: +45 kJ/mol

Reactant: C=C=C1N=C(F)CC1O
Product: C=C=C1C=CC(F)=N1.O
Reaction energy: +26 kJ/mol

Reactant: C=C=C1N=C(F)CC1O
Product: C=C=C(C=O)NC(=C)F
Reaction energy: +44 kJ/mol

Reactant: C=C=C1N=C(F)CC1O
Product: C#CC1=CCC(F)=N1.O
Reaction energy: +52 kJ/mol

Reactant: C=C=C1N=C(F)CC1O
Product: C=CC1=NC(F)=CC1O
Reaction energy: -32 kJ/mol

Reactant: C=C=C1N=C(F)CC1O
Product: C#CC1=N[C@@H](F)C[C@H]1O
Reaction energy: +22 kJ/mol

Reactant: CC(N)(Br)C(Cl)=C=O
Product: C/C(N)=C(/Cl)C(=O)Br
Reaction energy: -91 kJ/mol

Reactant: CC(N)(Br)C(Cl)=C=O
Product: C/C(N)=C(/Cl)C#[O+].[Br-]
Reaction energy: +11 kJ/mol

Reactant: CC(N)(Br)C(Cl)=C=O
Product: C/C(Br)=C(/Cl)C(N)=O
Reaction energy: -94 kJ/mol

Reactant: CC(N)(Br)C(Cl)=C=O
Product: C[C@@]1(N)C(=O)[C@@]1(Cl)Br
Reaction energy: +112 kJ/mol

Reactant: CC(N)(Br)C(Cl)=C=O
Product: NC(CBr)C(Cl)=C=O
Reaction energy: +23 kJ/mol

Reactant: CC(N)(Br)C(Cl)=C=O
Product: CC(=N)Br.OC#CCl
Reaction energy: +216 kJ/mol

Reactant: CC(N)(Br)C(Cl)=C=O
Product: CC(=O)/C(Cl)=C(/N)Br
Reaction energy: -43 kJ/mol

Reactant: CC(N)(Br)C(Cl)=C=O
Product: C[C@@]1(Br)NC(=O)[C@@H]1Cl
Reaction energy: -65 kJ/mol

Reactant: C/C=C/[C@@H](C)C[C@H](N)OC
Product: C/C=C/C(C)/C=C/N.CO
Reaction energy: +81 kJ/mol

Reactant: C/C=C/[C@@H](C)C[C@H](N)OC
Product: C/C=C/C(C)/C=C/OC.N
Reaction energy: +75 kJ/mol

Reactant: C/C=C/[C@@H](C)C[C@H](N)OC
Product: CC[C@@H]1C[C@H]1C[C@H](N)OC
Reaction energy: +30 kJ/mol

Reactant: C/C=C/[C@@H](C)C[C@H](N)OC
Product: C/C=C/C(C)C.COC=N
Reaction energy: +43 kJ/mol

Reactant: COC1(Br)N=CCCC1=O
Product: C=O.O=C1CCCN=C1Br
Reaction energy: +59 kJ/mol

Reactant: COC1(Br)N=CCCC1=O
Product: CO.O=C1CC=CN=C1Br
Reaction energy: +78 kJ/mol

Reactant: COC1(Br)N=CCCC1=O
Product: CO[C@@]1(Br)N2C=CC[C@@]21O
Reaction energy: +108 kJ/mol

Reactant: COC1(Br)N=CCCC1=O
Product: C=C/N=C(\Br)OC.C=C=O
Reaction energy: +145 kJ/mol

Reactant: COC1(Br)N=CCCC1=O
Product: C=C/C=N\C(Br)(C=O)OC
Reaction energy: +106 kJ/mol

Reactant: COC1(Br)N=CCCC1=O
Product: COC1(Br)N[C]CCC1=O
Reaction energy: +156 kJ/mol